Calculated reactions, lowest barriers found (gas phase, electronic energies; products apart; closed-shell steps only; from a machine-learned potential)

reaction, barrier, reaction energy (kJ/mol)
CC1(C)C(=O)OC=CC1F>>CC(C)(C=O)/C(F)=C\C=O,300 ± 3,95 ± 3
CC1(C)C(=O)OC=CC1F>>C=C(C)C(=O)OC/C=C/F,334 ± 3,124 ± 3
CC1(C)C(=O)OC=CC1F>>CC1(C)[C@]2(F)C=CO[C@]12O,356 ± 3,154 ± 3
C[C@@H]1C[C@@H]1N=C=C=O>>C=CC/C=N\C=C=O,100 ± 2,-102 ± 2
C1N[C@@H]2C[C@H]1O2>>C=CCNC=O,212 ± 9,-118 ± 2
C1N[C@@H]2C[C@H]1O2>>OC1CC=NC1,237 ± 2,-105 ± 2
N=C=C(CO)C(N)N>>N.N#C/C(=C/N)CO,148 ± 2,-64 ± 2
N=C=C(CO)C(N)N>>C=O.NC#CC(N)N,207 ± 2,151 ± 2
N=C=C(CO)C(N)N>>C=C(C#N)C(N)N.O,214 ± 2,-51 ± 2
N=C=C(CO)C(N)N>>N.N=C=C(C=N)CO,252 ± 2,36 ± 2
N=C=C(CO)C(N)N>>C=O.N=C=CC(N)N,278 ± 2,93 ± 2
N=C=C(CO)C(N)N>>N#CC(CO)C(N)N,287 ± 3,-99 ± 2
CC1=C(C)N(O)CC1>>CC1=NCCC1(C)O,173 ± 2,-159 ± 2
CC1=C(C)N(O)CC1>>CC1=CCN=C1C.O,175 ± 2,-127 ± 2
CC1=C(C)N(O)CC1>>CC/C(C)=C(/C)N=O,439 ± 2,62 ± 2
C=C1C/C(=N/C)CC1=N>>C=N[C@@]12CC(=C)[C@]1(N)C2,242 ± 3,147 ± 3
C=C1C/C(=N/C)CC1=N>>C=C(C#N)C/C(C)=N/C,387 ± 3,-2 ± 3
C=C1C/C(=N/C)CC1=N>>C=CC/C(CC#N)=N/C,411 ± 3,14 ± 3